Computed reactions, easiest found (gas phase, no zero-point energy; reactants and products apart; closed-shell steps only; from a machine-learned potential, ±0.6 kcal/mol)

From CNC.OC[SiH3]

| product | barrier (kcal/mol) | reaction energy (kcal/mol) | kind |
|---|---|---|---|
| CN(C)[SiH2]CO.[H][H] | 29.7 | -9.5 |  |
| CNC[SiH2]CO.[H][H] | 78.3 | 6.6 |  |

From CP(C)CO.O=CO

| product | barrier (kcal/mol) | reaction energy (kcal/mol) | kind |
|---|---|---|---|
| CP(C)COC(O)O | 37.9 | -2.7 | addition |
| CP(C)COC=O.O | 41.6 | -3.8 |  |
| CP(CO)CC=O.O | 78.9 | 9.6 |  |
| CP(CO)CC(O)O | 81.1 | -1.6 | addition |

From COC(=S)Cc1ccncc1

| product | barrier (kcal/mol) | reaction energy (kcal/mol) | kind |
|---|---|---|---|
| CO.S=C=Cc1ccncc1 | 79.6 | 32.0 | loss of methanol |
| C=O.S=CCc1ccncc1 | 83.5 | 28.9 | loss of formaldehyde |
| COC(=S)/C=C1/C=CN=CC1 | 99.0 | 24.6 | hydrogen shift |

From CC(C)(Cl)OC(F)F

| product | barrier (kcal/mol) | reaction energy (kcal/mol) | kind |
|---|---|---|---|
| C=C(C)OC(F)F.Cl | 42.8 | 19.6 | loss of hydrogen chloride |
| CC(CCl)OC(F)F | 73.2 | 4.5 |  |

From C/C(S)=C(/O)CCCCN

| product | barrier (kcal/mol) | reaction energy (kcal/mol) | kind |
|---|---|---|---|
| CC(=S)C(=O)CCCCN.[H][H] | 62.5 | 26.2 | loss of hydrogen |
| CC(=S)C(O)CCCCN | 67.3 | 1.9 |  |
| CC(S)=C=O.CCCCN | 95.0 | 22.2 |  |
| C=N.CCC/C(O)=C(\C)S | 105.0 | 20.8 |  |

From CBC.OCC1CC1

| product | barrier (kcal/mol) | reaction energy (kcal/mol) | kind |
|---|---|---|---|
| C.CBC1(CO)CC1 | 31.6 | -6.2 |  |
| CB(C)CC(C)CO | 39.3 | -39.2 |  |
| CCC(CO)B(C)C | 41.1 | -37.8 |  |
| CBC(CO)CCC | 55.9 | -25.2 |  |
| CBCC(CC)CO | 57.7 | -26.9 |  |
| CCC/C=[O+]/[BH-](C)C | 72.3 | -29.2 |  |

From CC[C@@](C)(CF)[C@@H](O)SC

| product | barrier (kcal/mol) | reaction energy (kcal/mol) | kind |
|---|---|---|---|
| CCC(C)(C=O)CF.CS | 46.6 | 12.1 | loss of methanethiol |
| CCC(C)CF.CSC=O | 93.1 | 5.5 |  |

From COC(=S)C[N+](=O)[O-]

| product | barrier (kcal/mol) | reaction energy (kcal/mol) | kind |
|---|---|---|---|
| C=C(OC)SON=O | 53.2 | 22.9 | [2,3] sigmatropic shift |
| COC(=S)/C=[N+](\[O-])O | 59.0 | 9.4 | [1,3] hydrogen shift |
| COC(=S)CON=O | 63.8 | 0.3 | [1,2] shift of a group |
| COC12CN(OS1)O2 | 65.6 | 44.2 |  |
| C=[N+]([O-])OC(=S)OC | 67.9 | 18.4 | [1,3] shift of a group |
| C=[N+]([O-])OC.O=C=S | 75.8 | 1.6 |  |